Computed activation energies (electronic energies, gas phase; relative to separate molecules; closed-shell steps only)

C=C=C(C#CF)OCC
* C=C=C=C=CF.CC=O, barrier 1.88 ± 0.03 eV  (loss of acetaldehyde)
* C=C.C=CC(=O)C#CF, barrier 2.01 ± 0.03 eV  (loss of ethylene)
* C#CC(=C=CF)OCC, barrier 2.05 ± 0.03 eV  ([1,5] hydrogen shift)
* CC#CC#CF.CC=O, barrier 2.10 ± 0.03 eV  (loss of acetaldehyde)
* C=C=C1OCC/C1=C/F, barrier 2.65 ± 0.09 eV
* C=C1CCOC1=C=CF, barrier 2.85 ± 0.09 eV
* C=C.C=C=C(O)C#CF, barrier 3.02 ± 0.03 eV  (loss of ethylene)


CNN(C)C(C)(C)C#N
* C=N.CNC(C)(C)C#N, barrier 3.10 ± 0.03 eV
* C=NC(C)(C)C#N.CN, barrier 3.17 ± 0.03 eV  (loss of methylamine)
* CNN1CN[C]C1(C)C, barrier 3.35 ± 0.03 eV
* CN1C(=N)C(C)(C)N1C, barrier 3.58 ± 0.03 eV


NSCCl.[S-]/N=C\C1=C=[O+]1
* ClCSNSN/C=C1/[C]O1, barrier 1.13 ± 0.09 eV  (addition)


CN1NNC1=S.O=C(F)N1OO1
* CN1NNC1=S=O.O=NC(=O)F, barrier 0.10 ± 0.04 eV
* CN1NN=C1SC(O)(F)N1OO1, barrier 0.52 ± 0.04 eV  (addition)
* CN1NN(C(O)(F)N2OO2)C1=S, barrier 1.53 ± 0.04 eV  (addition)


C#CNC1=CN1.NCC[SiH3]
* C#CN[C@H]1N[C@@H]1[SiH2]CCN, barrier 1.04 ± 0.03 eV  (addition)
* NCC[SiH2]/C=C\NC1=CN1, barrier 2.01 ± 0.03 eV  (addition)


[BH3-][NH+]=C=NCC(=C)C
* BN/C=N/CC(=C)C, barrier 0.63 ± 0.03 eV  ([1,3] hydrogen shift)


CC1SCC(=N)S1
* C[CH-][S+]1CC(=N)S1, barrier 2.47 ± 0.02 eV  ([1,2] shift of a group)
* C=CSCC(N)=S, barrier 2.67 ± 0.02 eV
* CC(S)SCC#N, barrier 2.86 ± 0.02 eV
* CC1SC=C(N)S1, barrier 2.88 ± 0.02 eV  ([1,3] hydrogen shift)
* CC(S)SC=C=N, barrier 2.93 ± 0.02 eV
* CC=S.S=C1CN1, barrier 3.43 ± 0.02 eV
* C=C(N)SC(C)=S, barrier 3.53 ± 0.09 eV
* CSC(C)SC#N, barrier 4.27 ± 0.02 eV


C#C/C(CC)=C(\C)Cl
* C#C[C@]1(CC)C[C@@H]1Cl, barrier 3.34 ± 0.09 eV
* C#CC1(C(C)Cl)CC1, barrier 3.54 ± 0.09 eV